Lowest calculated barriers found (electronic energies, gas phase; relative to separate molecules; products apart, ions in contact; closed-shell steps only)

CCN1C(C)C=C(N)C1(C)C
* C=C.CC1C=C(N)C(C)(C)N1, ΔE = 20.6 ± 0.8 kcal/mol; barrier 68.9 ± 0.8 kcal/mol
* CCN1[C@@H](C)[C@@H]1C(N)=C(C)C, ΔE = 21.9 ± 0.8 kcal/mol; barrier 76.8 ± 2.1 kcal/mol
* C/C=N/C(C)/C=C(/N)C(C)C, ΔE = 7.5 ± 0.8 kcal/mol; barrier 84.5 ± 2.1 kcal/mol

---

C=CC(C)SN.C[C@@H]1C[Si@@]1(C)N
* C=C[C@H](C)S[C@H](C)C[Si](C)(N)N, ΔE = -68.2 ± 0.8 kcal/mol; barrier 26.6 ± 0.8 kcal/mol
* C=CC[Si@@](C)(N)[C@H](C)[C@H](C)SN, ΔE = -42.7 ± 0.8 kcal/mol; barrier 35.5 ± 0.8 kcal/mol

---

O=CC12ON1C(=S)CS2
* O=CC(=O)SCC1=NS1, ΔE = -21.9 ± 0.7 kcal/mol; barrier 15.9 ± 0.6 kcal/mol
* O=CC1=[N+]([O-])C(=S)CS1, ΔE = -11.7 ± 0.6 kcal/mol; barrier 27.1 ± 0.7 kcal/mol
* O=C=C1ON=C(S)CS1, ΔE = 1.6 ± 0.6 kcal/mol; barrier 56.8 ± 0.8 kcal/mol

---

C=CN(CC)C(=C)CS
* C=C1CSC(C)N1CC, ΔE = -17.2 ± 0.6 kcal/mol; barrier 31.2 ± 0.6 kcal/mol
* C=C.C=C/N=C(/C)CS, ΔE = 18.6 ± 0.6 kcal/mol; barrier 58.7 ± 0.7 kcal/mol
* C=C1CSCCN1CC, ΔE = -14.8 ± 0.6 kcal/mol; barrier 65.2 ± 2.1 kcal/mol
* C=C.C=CNC(=C)CS, ΔE = 21.3 ± 0.6 kcal/mol; barrier 84.3 ± 0.6 kcal/mol
* C=CN(C=C)CC.C=S, ΔE = 26.2 ± 0.6 kcal/mol; barrier 114.5 ± 0.6 kcal/mol

---

CO/C(Br)=C\CC[SiH3]
* COC1(Br)CCC[SiH2]1, ΔE = -23.7 ± 0.6 kcal/mol; barrier 56.4 ± 2.1 kcal/mol
* CO[SiH2]CC/C=C/Br, ΔE = -35.8 ± 0.6 kcal/mol; barrier 62.1 ± 0.6 kcal/mol
* C=CC(Br)OC.C=[SiH2], ΔE = 40.3 ± 0.6 kcal/mol; barrier 64.3 ± 0.6 kcal/mol
* CO[C@@H](Br)[C@H]1CC[SiH2]1, ΔE = -10.0 ± 0.6 kcal/mol; barrier 66.8 ± 0.6 kcal/mol
* CC(CC[SiH3])C(=O)Br, ΔE = -32.0 ± 0.6 kcal/mol; barrier 71.4 ± 0.6 kcal/mol

---

CS[C@@]1(C)C[C@@]1(C)C[SiH3]
* CSC(C)(C)C1(C)C[SiH2]1, ΔE = 4.1 ± 0.7 kcal/mol; barrier 71.5 ± 0.7 kcal/mol
* C=C1CC1(C)C[SiH3].CS, ΔE = 34.3 ± 0.6 kcal/mol; barrier 80.6 ± 0.7 kcal/mol
* CSC1(C[SiH3])CC1(C)C, ΔE = -0.7 ± 0.6 kcal/mol; barrier 115.6 ± 0.6 kcal/mol

---

C=C1N=C(C)CN1C
* C=C1[N-]C(C)C=[N+]1C, ΔE = 38.9 ± 0.6 kcal/mol; barrier 52.0 ± 0.6 kcal/mol
* Cc1cn(C)c(C)n1, ΔE = -22.9 ± 0.6 kcal/mol; barrier 68.0 ± 0.6 kcal/mol
* C=C1[N-]C(C)C[N+]1=C, ΔE = 48.2 ± 0.6 kcal/mol; barrier 74.5 ± 2.1 kcal/mol
* C=C1C[NH+](C)C(=C)[N-]1, ΔE = 40.2 ± 0.6 kcal/mol; barrier 90.0 ± 0.6 kcal/mol

---

COC(=O)CBr.[CH2-][S+](C)C
* C=[S+]C.CCC(=O)OC.[Br-], ΔE = 2.5 ± 2.1 kcal/mol; barrier 51.1 ± 0.8 kcal/mol
* CO.[CH2-][S+](C)CC(=O)CBr, ΔE = 10.9 ± 0.7 kcal/mol; barrier 73.4 ± 0.7 kcal/mol